Calculated barriers (electronic energies, gas phase; machine-learned potential, ±1.8 kJ/mol)

CN(CO)C[SiH3]
- C=O.CNC[SiH3]: activation energy 166 kJ/mol
- C[NH+](CO)C[SiH2-]: activation energy 216 kJ/mol
- C=[N+](C)C[SiH2-].O: activation energy 233 kJ/mol
- C=NC.OC[SiH3]: activation energy 360 kJ/mol